Computed barriers and reaction energies (gas phase, electronic energies; reactants and products apart; closed-shell steps only; from a machine-learned potential)

reactant: C1SN1[CH:2]=[S:1].C[C@@H:3]1C[Si@@H:4]1S
product: C[C@@H:3]1C[Si@H:4](S)[S:1][C@@H:2]1N1CS1
bonds: broken C3–Si4; formed S1–Si4, C2–C3
barrier: 75 ± 3 kJ/mol
reaction energy: -315 ± 3 kJ/mol

reactant: C[C@@H:3]1[CH2:4][Si@@H:5]1S.S=C[N:1]1C[S:2]1
product: C[CH:3]=[CH2:4].S=C[N:1]1C[S:2][SiH:5]1S
bonds: broken N1–S2, C3–Si5, C4–Si5; formed N1–Si5, S2–Si5
barrier: 85 ± 9 kJ/mol
reaction energy: -321 ± 3 kJ/mol

* * *

reactant: C/[C:1](O)=[C:2](/C)Cl.COC(SC)[PH2:3]
product: CO[C@@H](SC)[PH:3][C@@:2](C)(Cl)[C@H:1](C)O
bonds: broken P3–H4; formed C1–H4, C2–P3
barrier: 332 ± 4 kJ/mol
reaction energy: -98 ± 4 kJ/mol

reactant: C/C(Cl)=[C:1](/C)[OH:2].CSC(P)O[CH3:3]
product: CSC(P)O[CH2:3]/[C:1](C)=C(\C)Cl.[OH2:2]
bonds: broken C1–O2, C3–H4; formed C1–C3, O2–H4
barrier: 418 ± 4 kJ/mol
reaction energy: -37 ± 4 kJ/mol

* * *

reactant: CC1CC[N:1]([CH3:2])[S:3]C1=[NH:4]
product: CC(CC[N:1]=[CH2:2])C(=[S:3])[NH2:4]
bonds: broken N1–S3, C2–H5; formed N4–H5
barrier: 191 ± 3 kJ/mol
reaction energy: -32 ± 3 kJ/mol

reactant: CC1C[CH2:1][N:2](C)[S:3]C1=[NH:4]
product: CC(C/[CH:1]=[N:2]/C)C(=[S:3])[NH2:4]
bonds: broken C1–H5, N2–S3; formed N4–H5
barrier: 218 ± 3 kJ/mol
reaction energy: -47 ± 3 kJ/mol

reactant: CC1CCN(C)[S:1][C:2]1=[NH:3]
product: CC(CCN(C)[SH:1])[C:2]#[N:3]
bonds: broken S1–C2, N3–H4; formed S1–H4
barrier: 243 ± 3 kJ/mol
reaction energy: +14 ± 3 kJ/mol

reactant: CC1C[CH2:1][N:2](C)[S:3]C1=[NH:4]
product: CC(C/[CH:1]=[N:2]\C)C(=[S:3])[NH2:4]
bonds: broken C1–H5, N2–S3; formed N4–H5
barrier: 276 ± 3 kJ/mol
reaction energy: -33 ± 3 kJ/mol

reactant: CN1CC[CH:1](C)[C:2](=[NH:3])S1
product: CN(CC[CH2:1]C)S[C:2]#[N:3]
bonds: broken C1–C2, N3–H4; formed C1–H4
barrier: 430 ± 3 kJ/mol
reaction energy: +20 ± 3 kJ/mol

* * *

reactant: C=N/[N:3]=[CH:4]/CO.CC(/C=[CH:2]/F)=[NH:1]
product: C=N[N:3]1[C@@H:2](F)C=C(C)[NH:1][C@@H:4]1CO
bonds: formed N1–C4, C2–N3
barrier: 67 ± 4 kJ/mol
reaction energy: -130 ± 4 kJ/mol

reactant: CC(/C=[CH:2]/F)=[NH:1].OC/C=N/[N:4]=[CH2:3]
product: CC1=C[CH:2](F)[CH2:3][N:4](/N=C/CO)[NH:1]1
bonds: formed N1–N4, C2–C3
barrier: 133 ± 9 kJ/mol
reaction energy: -48 ± 4 kJ/mol

reactant: C=N/N=C/C[OH:3].CC(=N)/[CH:1]=[CH:2]/F
product: C=N/N=C/C[O:3][CH:2](F)[CH2:1]C(C)=N
bonds: broken O3–H4; formed C1–H4, C2–O3
barrier: 215 ± 4 kJ/mol
reaction energy: -95 ± 4 kJ/mol

* * *

reactant: C[C@H](CO)[CH2:1][C@H:2]1C[S:3]1
product: CC(CO)/[CH:1]=[CH:2]\C[SH:3]
bonds: broken C1–H4, C2–S3; formed S3–H4
barrier: 260 ± 2 kJ/mol
reaction energy: +18 ± 2 kJ/mol

reactant: C[C@H](CO)C[C@H:1]1[CH2:2][S:3]1
product: CC(CO)C[C:1](=[CH2:2])[SH:3]
bonds: broken C1–H4, C2–S3; formed S3–H4
barrier: 260 ± 9 kJ/mol
reaction energy: +14 ± 2 kJ/mol

reactant: C[C@@H:1](C[C@H]1CS1)[CH2:2][OH:3]
product: C[C:1](CC1CS1)=[CH2:2].[OH2:3]
bonds: broken C1–H4, C2–O3; formed O3–H4
barrier: 315 ± 2 kJ/mol
reaction energy: +49 ± 2 kJ/mol

reactant: C[C@H:1](C[C@@H]1CS1)[CH2:2][OH:3]
product: C[CH2:1]CC1CS1.[CH2:2]=[O:3]
bonds: broken C1–C2, O3–H4; formed C1–H4
barrier: 399 ± 2 kJ/mol
reaction energy: +87 ± 2 kJ/mol

* * *

reactant: C=C1C(=[CH2:3])C=[CH:4]1.C[CH:1]=[C:2]1CNC1
product: C=C1C2=C[C@@H:4]1[C:2]1(CNC1)[C@H:1](C)[CH2:3]2
bonds: formed C1–C3, C2–C4
barrier: 139 ± 4 kJ/mol
reaction energy: +1 ± 4 kJ/mol

reactant: C=C1C(=[CH2:3])C=[CH:4]1.C[CH:1]=[C:2]1CNC1
product: C=C1C2=C[C@@H:4]1[C@@H:1](C)[C:2]1(CNC1)[CH2:3]2
bonds: formed C1–C4, C2–C3
barrier: 148 ± 4 kJ/mol
reaction energy: +3 ± 4 kJ/mol